Lowest calculated barriers found (gas phase, electronic energies; reactants and products apart; closed-shell steps only; machine-learned potential)

# CC(C)C(N)C#CN=S
* CC(C)/C(C#[N+][S-])=C/N, barrier 28.8 ± 2.1 kcal/mol   reaction energy -45.7 ± 2.1 kcal/mol
* C[C@H]1C[C@H](C#[N+][S-])[C@@H]1N, barrier 38.3 ± 2.1 kcal/mol   reaction energy -33.6 ± 2.1 kcal/mol
* CC(C)C(N)C(=S)C#N, barrier 51.4 ± 2.1 kcal/mol   reaction energy -59.2 ± 2.1 kcal/mol
* CC(C)C1NC1=C=NS, barrier 57.7 ± 2.1 kcal/mol   reaction energy -0.1 ± 2.1 kcal/mol

# COC1=C(SCP)CC1
* C=C(OC)C(=C)SCP, barrier 36.7 ± 0.6 kcal/mol   reaction energy -5.1 ± 0.6 kcal/mol
* C=P.COC1CCC1=S, barrier 39.8 ± 0.7 kcal/mol   reaction energy 26.0 ± 0.6 kcal/mol
* C=P.COC1=C(S)CC1, barrier 63.0 ± 0.6 kcal/mol   reaction energy 24.7 ± 0.6 kcal/mol

# CB[C@H](CC)[C@@H](C)NC(C)=N
* C/C=N/C(C)=N.CBCCC, barrier 71.5 ± 2.1 kcal/mol   reaction energy 21.5 ± 0.8 kcal/mol
* C.CB[C@H](CC)[C@@H](C)N=C=N, barrier 95.5 ± 0.8 kcal/mol   reaction energy 19.9 ± 0.8 kcal/mol

# C=NC1NN1C.OC12N=S1O2
* C=NC1NN1C.O=C=NSO, barrier 9.4 ± 0.8 kcal/mol   reaction energy -19.4 ± 0.8 kcal/mol
* C=NC1N(C)[NH+]1S[O-].N#CO, barrier 42.5 ± 0.8 kcal/mol   reaction energy 17.5 ± 0.8 kcal/mol

# COC(CO)NCC[SiH3]
* CO.OC/C=N\CC[SiH3], barrier 70.2 ± 0.7 kcal/mol   reaction energy 21.5 ± 0.6 kcal/mol
* COC(C)NCC[SiH2]O, barrier 73.7 ± 0.7 kcal/mol   reaction energy -44.6 ± 0.6 kcal/mol
* C=CNC(CO)OC.[SiH4], barrier 82.9 ± 0.7 kcal/mol   reaction energy 26.8 ± 0.6 kcal/mol
* C=O.COCNCC[SiH3], barrier 103.6 ± 0.6 kcal/mol   reaction energy 23.0 ± 0.6 kcal/mol

# S[C@]12CC[C@H](O1)[C@H]2Cl
* O[C@H]1CCC(=S)[C@@H]1Cl, barrier 45.1 ± 0.6 kcal/mol   reaction energy -16.5 ± 0.6 kcal/mol
* S[C@@]12CC[C@@H](Cl)[C@@H]1O2, barrier 49.1 ± 0.6 kcal/mol   reaction energy -5.6 ± 0.6 kcal/mol
* O=CCC/C(S)=C\Cl, barrier 50.4 ± 2.1 kcal/mol   reaction energy -7.2 ± 0.6 kcal/mol
* O=C(S)CC/C=C\Cl, barrier 54.2 ± 0.6 kcal/mol   reaction energy -16.4 ± 0.6 kcal/mol
* O[C@H]1CC=C(S)[C@@H]1Cl, barrier 54.3 ± 0.6 kcal/mol   reaction energy -16.7 ± 0.6 kcal/mol
* S=C1CCC(CCl)O1, barrier 63.6 ± 0.6 kcal/mol   reaction energy -22.9 ± 0.6 kcal/mol